Computed barriers and reaction energies (electronic energies, gas phase; reactants and products apart; closed-shell steps only)

reactant: [O-][N+:1](CBr)=[O:2].[OH2:3]
product: [O-][N+:1](CBr)([OH:2])[OH:3]
bonds: broken O3–H4; formed N1–O3, O2–H4
barrier: 49.5 ± 0.4 kcal/mol
reaction energy: 34.1 ± 0.4 kcal/mol

reactant: BrC[N+](=[O:1])[O-:2].[OH2:3]
product: BrCN([O:1][OH:3])[OH:2]
bonds: broken O3–H4; formed O1–O3, O2–H4
barrier: 60.4 ± 0.4 kcal/mol
reaction energy: 56.1 ± 0.4 kcal/mol

reactant: O=[N+:2]([CH2:1]Br)[O-:3].[OH2:4]
product: Br[CH2:1][OH:4].O=[N:2][OH:3]
bonds: broken C1–N2, O4–H5; formed C1–O4, O3–H5
barrier: 65.8 ± 0.5 kcal/mol
reaction energy: -2.0 ± 0.4 kcal/mol

reactant: [CH3:1][Br:2].[OH2:3]
product: [BrH:2].[CH3:1][OH:3]
bonds: broken C1–Br2, O3–H4; formed C1–O3, Br2–H4
barrier: 59.7 ± 0.3 kcal/mol
reaction energy: 10.7 ± 0.3 kcal/mol

reactant: Br[CH3:1].[OH2:2]
product: Br[CH2:1][OH:2].[H:3][H:4]
bonds: broken C1–H3, O2–H4; formed C1–O2, H3–H4
barrier: 122.7 ± 0.2 kcal/mol
reaction energy: 23.6 ± 0.2 kcal/mol

reactant: COC[CH2:1][Br:2].[OH2:3]
product: COC[CH2:1][OH:3].[BrH:2]
bonds: broken C1–Br2, O3–H4; formed C1–O3, Br2–H4
barrier: 56.8 ± 0.4 kcal/mol
reaction energy: 7.4 ± 0.5 kcal/mol

reactant: C[O:2][CH2:1]CBr.[OH2:3]
product: BrC[CH2:1][OH:3].C[OH:2]
bonds: broken C1–O2, O3–H4; formed C1–O3, O2–H4
barrier: 80.8 ± 0.5 kcal/mol
reaction energy: 3.3 ± 0.4 kcal/mol